Dissociation: 6 computed examples (gas phase, no zero-point energy; products in contact)

(barrier, reaction energy; kcal/mol)
CC(C)C(CN)CSSCN → C=[NH2+].CC(C)C(CN)CS[S-]: 47.4 ± 0.8, 43.0 ± 0.8
NSN1CCNCN1 → C1CNC[NH+]=N1.N[S-]: 40.8 ± 2.1, 35.3 ± 2.1
CC(N)(Br)CCN → CC(=[NH2+])CCN.[Br-]: 17.3 ± 0.5, 6.8 ± 0.5
NCC1(Cl)C=C1N → NCC1=CC1=[NH2+].[Cl-]: 10.0 ± 0.5, 3.6 ± 0.5
OCNC(Br)NO → OCN/C=[NH+]/O.[Br-]: 6.7 ± 0.5, -2.5 ± 0.6
CC(=S)[C@@H](O)[C@](C)(N)NN → C/C(N)=[NH+]/N.C/C([S-])=C/O: 19.7 ± 0.7, 7.9 ± 0.7